Computed activation energies (gas phase, no zero-point energy; closed-shell steps only)

CC/[C:1](=C/C=[S:2])OC>>CC[C:1]1(OC)C=C[S:2]1
formed C1–S2
barrier 36.2 ± 0.6 kcal/mol

CC/C(=C/C=[S:1])[O:2][CH3:3]>>CCC(/C=C\[S:1][CH3:3])=[O:2]
broken O2–C3; formed S1–C3
barrier 49.7 ± 0.6 kcal/mol

CC/C(=C/[CH:1]=S)[O:2][CH3:3]>>CCC(C=[C:1]=S)=[O:2].[CH4:3]
broken C1–H4, O2–C3; formed C3–H4
barrier 63.1 ± 0.6 kcal/mol

CC/C(=C/[CH:1]=[S:2])O[CH3:3]>>CCC1=C[CH:1]([SH:2])[CH2:3]O1
broken C3–H4; formed C1–C3, S2–H4
barrier 63.9 ± 0.6 kcal/mol

C[CH2:1]/[C:2](=C/C=S)[O:3]C>>C[CH:1]=[C:2]=CC=S.C[OH:3]
broken C1–H4, C2–O3; formed O3–H4
barrier 76.4 ± 0.6 kcal/mol

C=C=C(CO)C([NH2:1])=[S:2]>>C=C=C(CO)C(=[NH:1])[SH:2]
broken N1–H3; formed S2–H3
barrier 41.3 ± 0.6 kcal/mol

C=C=C(C[OH:1])[C:2](N)=[S:3]>>C=C=C1C[O:1][C:2]1(N)[SH:3]
broken O1–H4; formed O1–C2, S3–H4
barrier 55.2 ± 0.6 kcal/mol

C=[C:1]=[C:2](CO)C([NH2:3])=[S:4]>>C=[CH:1][C:2]1(CO)C(=[NH:3])[S:4]1
broken N3–H5; formed C1–H5, C2–S4
barrier 58.3 ± 2.1 kcal/mol

OC[C:2](=C=[CH2:1])[C:3](=S)[NH2:4]>>OC[C:2]#C[CH3:1].S=[C:3]=[NH:4]
broken C2–C3, N4–H5; formed C1–H5
barrier 58.5 ± 0.6 kcal/mol

C=[C:1]=C(C[OH:2])C(N)=[S:3]>>C=[C:1]1/C(=C(\N)[SH:3])C[O:2]1
broken O2–H4; formed C1–O2, S3–H4
barrier 68.8 ± 0.6 kcal/mol

NC(=S)C(C[OH:3])=[C:2]=[CH2:1]>>NC(=S)C1=[C:2]([CH3:1])[O:3]C1
broken O3–H4; formed C1–H4, C2–O3
barrier 77.4 ± 0.6 kcal/mol

C[C@H]1C[C@@H:1](C)C=C[C@@H:2]1[F:3]>>CC1C[C:1](C)=CC=[CH:2]1.[FH:3]
broken C1–H4, C2–F3; formed F3–H4
barrier 60.9 ± 0.7 kcal/mol

C[C@@H]1C[CH:4]=[N:3][C@H]1C([C@@H:1](C)F)=[O:2]>>C[C@@H]1C[C@H:4]2[O:2]/C(=[C:1](\C)F)[C@@H]1[NH:3]2
broken C1–H5; formed O2–C4, N3–H5
barrier 52.2 ± 0.8 kcal/mol

C[C@@H]1CC=N[C@H]1C([C@@H:1](C)F)=[O:2]>>C[C@@H]1CC=N[C@H]1/C(=[C:1](/C)F)[OH:2]
broken C1–H3; formed O2–H3
barrier 74.5 ± 0.8 kcal/mol

C[C@@H](F)C(=O)[C@@H]1N=[CH:1][CH2:2][C@H]1C>>CC([C@@H]([N+]#[C-:1])C(=O)[C@@H](C)F)[CH3:2]
broken C1–C2, C1–H3; formed C2–H3
barrier 83.2 ± 0.8 kcal/mol